Calculated reactions, lowest barriers found (gas phase, no zero-point energy; products apart; machine-learned potential, ±0.6 kcal/mol)

CO[C@H](C)[C@@](O)(Cl)SC
* COC(C)C(=O)SC.Cl, barrier 22.8 kcal/mol   reaction energy -2.4 kcal/mol  (loss of hydrogen chloride)
* COC(C)C(=O)Cl.CS, barrier 44.8 kcal/mol   reaction energy 6.3 kcal/mol  (loss of methanethiol)
* C=CC(O)(Cl)SC.CO, barrier 70.5 kcal/mol   reaction energy 20.7 kcal/mol  (loss of methanol)